Loss of water, calculated (gas phase, electronic energies; products apart; closed-shell steps only; from a machine-learned potential)

barrier, reaction energy in kcal/mol
C=NC(CC)=C(O)O | C=NC(=C=O)CC.O | 51.5 ± 0.6 | 24.0 ± 0.6
CNC1(O)CCCC1=N | C/N=C1\CCCC1=N.O | 52.9 ± 0.6 | 11.6 ± 0.6
CC#CC(CO)CCC(C)=O | C=C(C#CC)CCC(C)=O.O | 70.2 ± 0.4 | 10.0 ± 0.4
CC(CO)CC(=O)O | C=C(C)CC(=O)O.O | 73.5 ± 0.3 | 12.2 ± 0.3
OCCCC(CO)C(F)(F)F | C=CCC(CO)C(F)(F)F.O | 74.3 ± 0.8 | 11.8 ± 0.8
OCC1CON=CO1 | C=C1CON=CO1.O | 77.0 ± 0.6 | 11.8 ± 0.6